[R]C=CC#N with 1,3-butadiene ([4+2] cycloaddition): calculated barriers against R (electronic energies, gas phase; relative to separate molecules; lowest routes found; from a machine-learned potential, ±3 kJ/mol)

R = dimethylamino: C=CC=C.CN(C)/C=C/C#N → CN(C)[C@@H]1CC=CC[C@H]1C#N

barrier, reaction energy (kJ/mol)
R = methylsulfinyl, 80, -189
R = H, 81, -187
R = ethynyl, 85, -174
R = 2-hydroxyethyl, 85, -176
R = 2-oxopropyl, 91, -188
R = methyl, 93, -180
R = methoxy, 105, -161
R = dimethylamino, 111, -136